Calculated reaction energies (electronic energies, gas phase; relative to separate molecules; products apart, ions in contact; closed-shell steps only)

**CNCOC=S.C[C@]1(N2OS2)C[C@H]1O**
→ C/C(CC=O)=N\O[S-].C=[NH+]C.O=CS: energy change -9.1 ± 1.0 kcal/mol

**O[C@@H]1[C@]2(C=NC=N2)[C@@]1(F)S**
→ OC(C(F)=S)c1cnc[nH]1: energy change -35.1 ± 0.7 kcal/mol
→ O[C@@H]1C2=NC=N[C@H]2[C@@]1(F)S: energy change 6.8 ± 0.7 kcal/mol  ([1,5] shift of a group)
→ O=CC(F)(S)C1=NCN=C1: energy change -17.5 ± 0.7 kcal/mol

**O[C@H](Br)[C@@]1(Br)C=N1**
→ O/C=C(Br)/N=C/Br: energy change -19.8 ± 0.5 kcal/mol
→ Br.O=CC1(Br)C=N1: energy change 12.8 ± 0.5 kcal/mol  (loss of hydrogen bromide)
→ [C-]#[N+][C@@H](Br)[C@H](O)Br: energy change -12.0 ± 0.5 kcal/mol
→ [CH]/N=C(/Br)C(O)Br: energy change 14.2 ± 0.5 kcal/mol  (ring opening)
→ BrC1=CN1.O=CBr: energy change 50.8 ± 0.6 kcal/mol

**ON1[C@H]2CCC(ON=S)=N[C@H]21**
→ O=N[C@@H]1C=N[C@@H](ON=S)CC1: energy change 0.8 ± 0.8 kcal/mol
→ ONC1C=NC(ON=S)=CC1: energy change -1.7 ± 0.8 kcal/mol
→ S=NO[C@@]12CC[C@H]3[C@@H](N1)N3O2: energy change -5.8 ± 0.8 kcal/mol
→ O=NC1CCC(ON=S)=NC1: energy change -3.9 ± 0.8 kcal/mol
→ O=NS.ON1[C@H]2CC=C=N[C@H]21: energy change 58.8 ± 0.8 kcal/mol
→ ON1C=CCC(ON=S)N=C1: energy change -5.8 ± 0.8 kcal/mol
→ O.S=NOC1=NC2=NC2CC1: energy change 0.8 ± 0.8 kcal/mol  (loss of water)

**NCC(N)(Cl)O[SiH3]**
→ NCC(=[NH2+])O[SiH3].[Cl-]: energy change 8.0 ± 0.5 kcal/mol  (dissociation)
→ N=C(Cl)CN.O[SiH3]: energy change 15.9 ± 0.5 kcal/mol
→ N/C=C(\N)Cl.O[SiH3]: energy change 19.6 ± 0.5 kcal/mol
→ N[C@@H](Cl)[C@H](N)O[SiH3]: energy change 1.0 ± 0.5 kcal/mol

**C=NC(C)=C=S.OCNOCF**
→ C/C(C=S)=N/COCNOCF: energy change -20.9 ± 0.8 kcal/mol  (addition)

**N[C@H]1O[C@@H]2[C@@H](F)[C@@H]21**
→ N/C=C/C(F)C=O: energy change -31.8 ± 0.5 kcal/mol
→ FC1C=C1.NC=O: energy change 3.5 ± 0.5 kcal/mol  (retro-[2+2] cycloaddition)

**C=C=C(S)CC**
→ C=CC(=S)CC: energy change -17.5 ± 0.4 kcal/mol  ([1,3] hydrogen shift)
→ CCC1=C(C)S1: energy change 7.8 ± 0.4 kcal/mol
→ C=C.CC#CS: energy change 26.2 ± 0.4 kcal/mol  (loss of ethylene)
→ C#CC(=S)CC.[H][H]: energy change 33.4 ± 0.4 kcal/mol  (loss of hydrogen)
→ C=C=C=S.CC: energy change 22.8 ± 0.4 kcal/mol  (loss of ethane)

**C=C[C@H](N)C1=C[C@H](CC)CO1**
→ C=CC(N)C(=O)/C=C(\C)CC: energy change -5.0 ± 0.8 kcal/mol
→ C=CC(N)=C=CC(CC)CO: energy change 20.4 ± 0.8 kcal/mol

**CN[C@H](Cl)C1=C(N)N[C@H]1N**
→ CNC(Cl)/C(=C\N)C(=N)N: energy change -20.7 ± 0.7 kcal/mol  (ring opening)
→ CN[C@H](Cl)[C@@H]1C(N)=N[C@H]1N: energy change -11.9 ± 0.7 kcal/mol

**C=NC(C)=C=S.O/C=C(\O)CCl**
→ CC1=NC[C@](O)(CCl)[C@@H](O)C1=S: energy change -56.8 ± 0.8 kcal/mol  ([4+2] cycloaddition)
→ C=N[C@H](C)C(=S)[C@](O)(C=O)CCl: energy change -29.7 ± 0.8 kcal/mol  (addition)
→ C=N[C@](C)(C=S)[C@@](O)(C=O)CCl: energy change -26.3 ± 0.9 kcal/mol  (addition)

**CBP1CN(O)C1C**
→ CBP1CN1C(C)O: energy change -26.6 ± 0.6 kcal/mol
→ C[BH-]([OH2+])P1CN=C1C: energy change -38.4 ± 0.6 kcal/mol
→ CBP1C=NC1C.O: energy change -22.6 ± 0.6 kcal/mol  (loss of water)
→ CBP(C)C(C)N=O: energy change 0.5 ± 0.6 kcal/mol